Calculated barriers (gas phase, no zero-point energy; closed-shell steps only)

C[C@@H:2]1/C(=C/[CH3:1])[C@H:3]1N → C/[CH:2]=C(\C=[CH2:1])[CH2:3]N (rearrangement): broken C1-H4, C2-C3; formed C3-H4; activation energy 2.08 ± 0.09 eV

C/C=C1/[C@@H:1]([CH3:2])[C@@H:3]1N → C/C=C(/[CH:1]=[CH2:2])[CH2:3]N (rearrangement): broken C1-C3, C2-H4; formed C3-H4; activation energy 2.30 ± 0.02 eV

CCC/C=[C:1](\[F:2])[CH2:3]N → CCCC=[C:1]=[CH:3]N.[FH:2] (loss of hydrogen fluoride): broken C1-F2, C3-H4; formed F2-H4; activation energy 3.21 ± 0.02 eV

CC[CH2:1]/C=C(\F)[CH2:2][NH2:3] → CC/[CH:1]=C/C(F)=[CH2:2].[NH3:3] (loss of ammonia): broken C1-H4, C2-N3; formed N3-H4; activation energy 3.34 ± 0.02 eV

CCC/[CH:1]=[C:2](\F)C[NH2:3] → CCC[CH2:1][C:2]1(F)C[NH:3]1 (rearrangement): broken N3-H4; formed C1-H4, C2-N3; activation energy 3.49 ± 0.03 eV

C[C:1]1=C([OH:2])CC=CO1 → C[CH:1]1OC=CCC1=[O:2] (rearrangement): broken O2-H3; formed C1-H3; activation energy 2.80 ± 0.01 eV

CC1=C(O)[CH2:1][CH:2]=[CH:3][O:4]1 → CC(C(O)=[CH2:1])=[O:4].[CH:2]#[CH:3] (retro-[4+2] cycloaddition): broken C1-C2, C3-O4; activation energy 3.07 ± 0.01 eV

O[C:2]1=C([CH3:1])O[CH:4]=[CH:3]C1 → O[C@:2]12C[C@H:3]1[CH2:4]OC2=[CH2:1] (rearrangement): broken C1-H5; formed C2-C3, C4-H5; activation energy 3.62 ± 0.02 eV

OC1=[C:2]([CH3:1])[O:3]C=CC1 → OC(C/C=C\[OH:3])=[C:2]=[CH2:1] (rearrangement): broken C1-H4, C2-O3; formed O3-H4; activation energy 3.62 ± 0.01 eV

C[C:1]1=C([OH:2])C[CH:3]=[CH:4]O1 → C[C@@:1]12O[C@@H:4]1[CH2:3]CC2=[O:2] (rearrangement): broken O2-H5; formed C1-C4, C3-H5; activation energy 3.79 ± 0.01 eV

CC1=[C:1]([OH:2])[CH2:3]C=CO1 → CC(O/C=C\[CH3:3])=[C:1]=[O:2] (rearrangement): broken C1-C3, O2-H4; formed C3-H4; activation energy 4.09 ± 0.01 eV

CCC1=C(C)[S:1][SiH2:2][CH2:3]1 → CC/C(C(C)=[S:1])=[CH:3]/[SiH3:2] (rearrangement): broken S1-Si2, C3-H4; formed Si2-H4; activation energy 3.08 ± 0.02 eV

CCC1=[C:1](C)[S:2][SiH2:3]C1 → CC/C(C[SiH:3]=[S:2])=[CH:1]\C (rearrangement): broken C1-S2, Si3-H4; formed C1-H4; activation energy 3.44 ± 0.03 eV

CCC1=[C:1]([CH3:2])[S:3][SiH2]C1 → CCC(C[SiH2][SH:3])=[C:1]=[CH2:2] (rearrangement): broken C1-S3, C2-H4; formed S3-H4; activation energy 3.44 ± 0.03 eV